[1,4] hydrogen shift: 6 computed examples (gas phase, no zero-point energy; closed-shell steps only)

(barrier, reaction energy; kcal/mol)
- N=C1CCSC1=O → NC1=C([O-])[S+]=CC1: 82.0 ± 0.5, +40.3 ± 2.1
- CC/[NH+]=C/C([O-])=N/OC → CC/N=C/C(=O)NOC: 16.8 ± 0.6, -13.9 ± 0.6
- C=C=C(SS)C(C)(ON)SC → C=CC(=S=S)C(C)(ON)SC: 24.1 ± 0.8, -10.6 ± 0.8
- C=C=NC1COCC1=O → CC#[N+]C1=C([O-])COC1: 61.7 ± 0.7, +11.8 ± 0.6
- CNSC#COC → C/N=[S+]/[C-]=C/OC: 53.8 ± 0.5, +13.1 ± 0.5
- C=NC(O)(CO)C(=O)O → C=[NH+]C(O)(CO)C(=O)[O-]: 16.8 ± 0.6, +12.6 ± 0.6